Computed reactions and their energies (gas phase, no zero-point energy; reactants and products apart; closed-shell steps only; machine-learned potential, ±0.8 kcal/mol)

From C=CC(=C)OC.CC(=O)/C=C/CN
1. C=C[C@@](C)(OC)[C@H](/C=C\N)C(C)=O; reaction energy -21 kcal/mol
2. C=C(OC)C(C)NC/C=C/C(C)=O; reaction energy -19 kcal/mol


From CC(=O)/C=C/C1CO1
1. CC(=O)C/C=C\C=O; reaction energy -21 kcal/mol
2. CC(=O)/C=C/C(C)=O; reaction energy -28 kcal/mol
3. C=C(O)/C=C/C1CO1; reaction energy +10 kcal/mol
4. CC(O)=C=CC1CO1; reaction energy +26 kcal/mol
5. CC(=O)C=C=CCO; reaction energy 0 kcal/mol
6. C/C(O)=C/[C@H]1[C@H]2O[C@@H]12; reaction energy +42 kcal/mol
7. C/C(O)=C/C=C1/CO1; reaction energy +15 kcal/mol


From COC(=O)/C=C/C(C)=O.FB(F)F
1. CC(=O)/C=C/C(=O)F.COB(F)F; reaction energy +22 kcal/mol
2. COC(=O)[C@@H](B(F)F)[C@H](F)C(C)=O; reaction energy +21 kcal/mol
3. CC(=O)C=C=C=O.C[OH+][B-](F)(F)F; reaction energy +43 kcal/mol
4. CC(=O)C=C=C(O)[O+](C)[B-](F)(F)F; reaction energy +36 kcal/mol


From C#[N+][O-].CC(=O)/C=C/c1ccc(C(F)(F)F)cc1
1. CC1(/C=C/c2ccc(C(F)(F)F)cc2)OC=NO1; reaction energy -33 kcal/mol


From Br.CC(=O)/C=C/c1cccs1
1. CC(=O)CC(Br)c1cccs1; reaction energy -15 kcal/mol
2. CC(=O)/C=C/C1=CC(Br)CS1; reaction energy -1 kcal/mol
3. CC(=O)/C=C/C1(Br)CC=CS1; reaction energy +7 kcal/mol
4. CC(=O)C(Br)/C=C1/CC=CS1; reaction energy +4 kcal/mol
5. CC(=O)/C=C/[C@@H]1SC=C[C@H]1Br; reaction energy +5 kcal/mol


From CC(=O)/C=C/OC(F)(F)F.CCO
1. CCOC(CC(C)=O)OC(F)(F)F; reaction energy -23 kcal/mol
2. C/C(O)=C/C(CCO)OC(F)(F)F; reaction energy -14 kcal/mol
3. C=COC(F)(F)F.CCOC(C)=O; reaction energy -11 kcal/mol
4. C[C@@H](O)[C@@](C)(O)/C=C/OC(F)(F)F; reaction energy -13 kcal/mol


From C#CCC(O)(C#N)CC=O
1. C=C=C.N#CC(=O)CC=O; reaction energy +19 kcal/mol
2. C#CC[C@@]1(C#N)C[C@@H](O)O1; reaction energy +10 kcal/mol
3. N#C[C@@]1(O)C=C=C[C@H](O)C1; reaction energy +18 kcal/mol
4. C=C=C.N#C/C(O)=C\C=O; reaction energy +20 kcal/mol


From N#Cc1ccc(CC(O)(F)C#N)cc1
1. F.N#CC(=O)Cc1ccc(C#N)cc1; reaction energy +10 kcal/mol
2. C#N.N#Cc1ccc(CC(=O)F)cc1; reaction energy +4 kcal/mol
3. C=C1C=CC(C#N)=CC1N=C=C(O)F; reaction energy +75 kcal/mol